Easiest reactions found, calculated (gas phase, electronic energies; relative to separate molecules; ±0.8 kcal/mol)

Reactant: N=C=C=CCl.N=C=CCCO
Product: N#CC(CCO)C(=C=N)CCl
Barrier: 17.7 kcal/mol
Reaction energy: -63.4 kcal/mol